Ring opening, calculated (gas phase, electronic energies; closed-shell steps only; from a machine-learned potential)

barrier, reaction energy in kcal/mol
OC(O)C1C=C1S>>OC(O)/C=C\[C]S  30 ± 1  +13 ± 1
CO[C]C1=CC1(O)Br>>COC#C/C=C(\O)Br  7 ± 1  -51 ± 1
CNC1N=C(C)C1=N>>CN/C=N/C(C)=C=N  27 ± 1  +1 ± 1
CC(C)C1=COC1>>C=C(C=O)C(C)C  29 ± 1  -29 ± 1
CCC1(O)CC=C1ON>>C=C/C(ON)=C(/O)CC  34 ± 1  -10 ± 1
[SiH3]N1COC2=C(C2)C1>>C=C1[C]OCN([SiH3])C1  18 ± 1  -3 ± 1
CC#CN1CC1N>>CC#C[N-]CC=[NH2+]  32 ± 1  +26 ± 1
NCC1CN=C1C#CF>>C=N/C(C#CF)=C/CN  35 ± 1  -4 ± 1
OC1(CCl)CO1>>[CH2-]/[O+]=C(\O)CCl  64 ± 2  +44 ± 1
N=C1C=C1N=O>>N=C=CC#[N+][O-]  6 ± 1  -40 ± 1
COP1NC2C=CN21>>COP1N=CC=CN1  20 ± 1  -48 ± 1
CN1C=C(O)C1F>>C/N=C/C(O)=C/F  26 ± 1  -23 ± 1